Computed barriers and reaction energies (gas phase, electronic energies; reactants and products apart; closed-shell steps only; from a machine-learned potential)

NC1([CH3:1])CC1.ON/[CH:2]=[CH:3]/S>>NC1([CH2:1][CH:2](NO)[CH2:3]S)CC1
broken C1–H4; formed C1–C2, H4–C3
energy change -25 ± 1 kcal/mol, activation energy 82 ± 1 kcal/mol

CS[C:2](C(=N)[NH2:3])=[CH2:1]>>CS[C:2]1([CH3:1])C(=N)[NH:3]1
broken N3–H4; formed C1–H4, C2–N3
energy change 29 ± 1 kcal/mol, activation energy 59 ± 1 kcal/mol

C=C(SC)[C:1](=[NH:2])[NH2:3]>>C=C(SC)[C:1]#[N:2].[NH3:3]
broken C1–N3, N2–H4; formed N3–H4
energy change 12 ± 1 kcal/mol, activation energy 66 ± 1 kcal/mol

CS[C:2](C(N)=[NH:3])=[CH2:1]>>CS[C:2]1([CH3:1])C(N)=[N:3]1
broken N3–H4; formed C1–H4, C2–N3
energy change 23 ± 1 kcal/mol, activation energy 67 ± 2 kcal/mol

C=C(C(N)=[NH:3])[S:1][CH3:2]>>C=C(C(=[NH2+])[NH:3][CH3:2])[S-:1]
broken S1–C2; formed C2–N3
energy change 8 ± 1 kcal/mol, activation energy 71 ± 1 kcal/mol

C=[C:1](SC)[C:2](=N)[NH2:3]>>C=[CH:1]SC.N=[C:2]=[NH:3]
broken C1–C2, N3–H4; formed C1–H4
energy change 24 ± 1 kcal/mol, activation energy 87 ± 1 kcal/mol